Calculated reactions, lowest barriers found (gas phase, no zero-point energy; products apart; closed-shell steps only; ±0.6 kcal/mol)

product, barrier, reaction energy (kcal/mol)

C=COC(=C)SC=N
C#N.C=COC(C)=S	28.8	-6.3  (loss of hydrogen cyanide)
C=C=O.C=CNC=S	46.5	-5.0  (loss of ketene)
C=COC(=S)CC=N	47.2	-12.5  ([1,3] shift of a group)
C#COC=C.NC=S	57.0	34.6
C#C.CC(=O)SC=N	59.7	11.1  (loss of acetylene)
C#CSC=N.CC=O	60.4	21.4  (loss of acetaldehyde)
N=CS[C@]12CC[C@H]1O2	63.2	10.9

* * *

C=C(C)SCC(C)(S)NN
C=C(C)SCC(C)([S-])[NH2+]N	31.5	17.2  ([1,3] hydrogen shift)
C=C(C)SC/C(C)=N/N.S	41.9	11.1  (loss of hydrogen sulfide)
C=C(CSC(=C)C)NN.S	76.5	24.2  (loss of hydrogen sulfide)
C.C=C(C)SCC(=S)NN	81.9	0.2  (loss of methane)

* * *

O=CC1(O)CCNN1
N=NCC/C(O)=C\O	46.8	21.4
NNCCC(=O)C=O	46.9	11.9
O[C@H]1O[C@]12CCNN2	57.8	16.6
O.O=CC1=NNCC1	61.9	1.6  (loss of water)
O=C1CCNN1.[C-]#[O+].[H][H]	65.4	15.2
O[C@H]1N2CC[C@]1(O)N2	94.8	22.2

* * *

C/C=C(C)\C(N)=C(\C)S
C=C/C(C)=C(/N)C(C)S	39.9	0.6  ([1,5] hydrogen shift)
C.CC=C=C(N)C(C)=S	75.2	26.4  (loss of methane)